[1,3] hydrogen shift, calculated barrier (gas phase, no zero-point energy; closed-shell steps only; machine-learned potential, ±0.03 eV)

(barrier; eV)
CB(C)CP(N)S>>CB(C)CP([NH3+])[S-]  1.28
CC1=COCC(O)=N1>>CC1=COCC(=O)N1  1.59
C=CN(C)CS(C)=O>>C=CN(C)[CH-][S+](C)O  2.02
CN(/C=C/C=O)CS(C)=O>>CN(/C=C/C=O)[CH-][S+](C)O  2.05
C=CCCN(C)/C=C/S(C)=O>>C=CCCN(C)/C=C/[S+]([CH2-])O  2.16
CN(/C=C/S(C)=O)CCN>>[CH2-][S+](O)/C=C/N(C)CCN  2.18
CC(N)OCNC=O>>CC(N)OC/N=C/O  2.30
C=CN(C)C[SiH3]>>C=C[NH+](C)C[SiH2-]  2.39
C[C@@]1(N)NC(N)=C[C@H]1N>>C[C@@]1(N)[NH2+]C([NH-])=C[C@H]1N  2.42
CC1OC(Cl)=C(NO)S1>>C[C@@H]1O[C@@H](Cl)/C(=N/O)S1  2.43
CCC(C)(N)CC(O)=S>>CCC(C)(N)/C=C(\O)S  2.47
CC(=S)C(=O)CCO>>C=C(S)C(=O)CCO  2.65
CN(/C=C/S(C)(=O)=O)CF>>CN(C=C=S(C)(=O)O)CF  2.78
CC(=O)/C=C/N(C)CC(F)(F)F>>C=C(O)/C=C/N(C)CC(F)(F)F  2.83
CN(/C=C/S(C)(=O)=O)CCN>>CN(C=C=S(C)(=O)O)CCN  2.87
CC(=O)C/C=C/N(C)C>>C/C(O)=C\C=C\N(C)C  2.87
C/C=C\N(C)CC(C)=O>>C/C=C\N(C)/C=C(\C)O  2.89
CN(C)/C=C/C(N)=O>>CN(C)C=C=C(N)O  2.90
CCC(=C=O)/C=C/C(C)Cl>>C/C=C(C=O)\C=C\C(C)Cl  2.92
C=C(C)/C=C/N(C)CC(N)=O>>C=C(C)/C=C/N(C)/C=C(\N)O  2.97
NC/C(Cl)=N/CO>>N/C=C(\Cl)NCO  3.05
CCC(=N)CNC1O[SiH2]1>>C/C=C(/N)CNC1O[SiH2]1  3.06
CN(/C=C/C(=O)O)CS>>CN(C=C=C(O)O)CS  3.09
CN(/C=C/[SiH3])CC(=O)O>>CN(C=C(O)O)/C=C/[SiH3]  3.16
CC/C=C/N(C)CC(F)(F)F>>CC/[C-]=C/[NH+](C)CC(F)(F)F  3.18